Loss of hydrogen chloride, calculated reaction energy (electronic energies, gas phase; products apart; closed-shell steps only; ±0.03 eV)

(reaction energy; eV)
C/C=C(\C)[C@@H](N)[C@H](F)Cl>>C/C=C(C)/C(N)=C/F.Cl  +0.59
CCC1(Cl)CCSNC1>>CCC1=CNSCC1.Cl  +0.98
CCC(CC)C(O)Cl>>CCC(=CO)CC.Cl  +0.79
NC[C@@H]1C[C@H](Cl)OC(=O)N1>>Cl.NCC1C=COC(=O)N1  +0.69
CCCC(F)(Cl)/C=N\CC>>C/C=N/C=C(\F)CCC.Cl  +0.41
CC1=CP[C@@]2(Cl)CO[C@@H]12>>CC1=CPC2=COC12.Cl  +1.27
COC1=C(C)N(Cl)CC1>>COC1=CCN=C1C.Cl  -0.96
CC(C(N)=O)C(=O)Cl>>CC1C(=O)NC1=O.Cl  +0.76
C=C(/C=N\C)C(C)Cl>>C=CC(=C)/C=N\C.Cl  +0.73
CC(=N)C(O)(CO)C(=O)Cl>>CC(=N)C1(O)COC1=O.Cl  +0.60